Calculated reactions, lowest barriers found (electronic energies, gas phase; relative to separate molecules; products apart, ions in contact; closed-shell steps only; from a machine-learned potential)

Start: C/C=C1/CN1S.NSC(O)=C=O
- C[C@H](C(=O)C(=O)SN)[C@H]1CN1S: activation energy 22.1 ± 0.8 kcal/mol; ΔE = -61.6 ± 0.8 kcal/mol
- C=C[C@]1([C@](O)(C=O)SN)CN1S: activation energy 41.3 ± 2.2 kcal/mol; ΔE = -40.7 ± 0.9 kcal/mol

* * *

Start: CB1CCCO1
- C[BH-]1CCC=[O+]1: activation energy 67.3 ± 0.4 kcal/mol; ΔE = 41.2 ± 0.4 kcal/mol
- C=CCOBC: activation energy 70.6 ± 0.4 kcal/mol; ΔE = 28.1 ± 0.4 kcal/mol
- C=BOCCC: activation energy 79.4 ± 0.4 kcal/mol; ΔE = 47.3 ± 0.4 kcal/mol
- C=CCB(C)O: activation energy 82.5 ± 0.4 kcal/mol; ΔE = 6.1 ± 0.4 kcal/mol
- C=COB(C)C: activation energy 86.2 ± 2.0 kcal/mol; ΔE = 15.6 ± 0.4 kcal/mol
- CB1CC(C)O1: activation energy 115.8 ± 0.5 kcal/mol; ΔE = 13.5 ± 0.4 kcal/mol

* * *

Start: CC/C(Cl)=C(/C(C)O)N(C)O
- C/C=C(Cl)/C(=N/C)C(C)O.O: activation energy 48.4 ± 0.8 kcal/mol; ΔE = -21.8 ± 0.8 kcal/mol

* * *

Start: CC(=O)NC[NH3+]
- C/C(O)=[NH+]/CN: activation energy 3.1 ± 0.4 kcal/mol; ΔE = 0.9 ± 0.4 kcal/mol
- CC(=O)[NH2+]CN: activation energy 38.6 ± 0.4 kcal/mol; ΔE = 19.3 ± 0.4 kcal/mol
- CC1=[NH+]CO1.N: activation energy 66.1 ± 0.4 kcal/mol; ΔE = 37.5 ± 0.4 kcal/mol